Isomers, calculated energies in kcal/mol (gas phase, no zero-point energy; best shapes found; ±0.5 kcal/mol)

isomer,energy
O=C1C=CCS1,0
O=C1S[C@H]2C[C@@H]12,28
O=C/C=C\C=S,32
O=C=C/C=C/S,32
O=C=CC1CS1,33
O=C=CCC=S,35
O=C=C=CCS,48

---

isomer,energy
C[C@@H]1N[C@](C)(O)O[C@@H]1N,0
CC(C=N)NC(C)(O)O,9
CC(=O)NC(C)CNO,30
C[C@H]1CNO[C@@](C)(O)N1,38
C/C(O)=N\C(C)CNO,43
C/C(O)=N/C(C)CNO,44
CC1C[NH+]([O-])C(C)(O)N1,48